Computed reactions and barriers (electronic energies, gas phase; products apart; from a machine-learned potential)

CC[C@H]1C[C@@H:1](C)[C@:2]1(OC)[Cl:3] → CCC1C[C:1](C)=[C:2]1OC.[ClH:3] (loss of hydrogen chloride): broken C1–H4, C2–Cl3; formed Cl3–H4; energy change 21.2 ± 0.7 kcal/mol; barrier 34.8 ± 0.7 kcal/mol

CO[C@]1(Cl)[C@H](C)[CH2:3][C@@H:2]1[CH2:1]C → COC(Cl)(C(C)[CH3:3])/[CH:2]=[CH:1]\C (rearrangement): broken C1–H4, C2–C3; formed C3–H4; energy change 0.8 ± 0.7 kcal/mol; barrier 78.0 ± 2.1 kcal/mol